[R]CSSCCC: calculated barriers for 6 substituents R (gas phase, electronic energies; products apart; closed-shell steps only; lowest routes found; from a machine-learned potential, ±0.6 kcal/mol)

R = fluoro: CCCSSCF → CCCS.FC=S

| R | barrier relative to R = H (kcal/mol) | reaction energy (kcal/mol) |
|---|---|---|
| aminomethyl | 1.6 | 29.4 |
| fluoro | 2.0 | 24.3 |
| methylsulfonyl | -5.3 | 35.0 |
| cyclopropyl | -0.2 | 25.0 |
| ethyl | 1.8 | 28.0 |
| H | 0.0 | 32.9 |
(R = H: 71.0 kcal/mol)